Computed reactant, transition state and product (electronic energies, gas phase; ±0.7 kcal/mol)

C=C1C(=O)[C@@]2(C)C[C@@H](N)[C@@H]1C2 → CC1=CCC(C)(CC=N)C1=O

Start (Å)
C 2.68 0.71 0.19
C 1.47 0.16 0.06
C 0.66 -0.38 1.20
O 0.98 -0.43 2.37
C -0.64 -0.85 0.57
C -1.45 -1.78 1.43
C -1.35 0.47 0.16
C -0.56 0.97 -1.08
N -0.25 2.38 -1.01
C 0.61 -0.04 -1.16
C -0.12 -1.34 -0.79
H 3.23 1.08 -0.66
H 3.14 0.75 1.17
H -2.38 -2.06 0.93
H -0.89 -2.69 1.65
H -1.70 -1.31 2.38
H -1.33 1.22 0.95
H -2.39 0.26 -0.08
H -1.17 0.83 -1.98
H 0.18 2.70 -1.87
H 0.42 2.55 -0.26
H 1.15 -0.02 -2.10
H 0.54 -2.21 -0.70
H -0.93 -1.57 -1.48

Saddle point (Å), 43.1 kcal/mol above the start
C 2.27 1.21 0.04
C 1.50 0.05 -0.06
C 0.69 -0.43 1.11
O 1.00 -0.39 2.28
C -0.64 -0.90 0.52
C -1.44 -1.80 1.44
C -1.35 0.43 0.16
C -0.61 1.15 -0.95
N -0.00 2.31 -0.68
C 0.84 -0.42 -1.19
C -0.18 -1.47 -0.82
H 2.91 1.49 -0.79
H 2.65 1.47 1.02
H -2.38 -2.07 0.98
H -0.88 -2.71 1.67
H -1.64 -1.29 2.38
H -1.42 1.08 1.03
H -2.37 0.20 -0.16
H -0.93 0.96 -1.96
H 0.26 2.78 -1.54
H 1.14 2.02 -0.15
H 1.21 -0.27 -2.20
H 0.26 -2.46 -0.71
H -0.99 -1.54 -1.55

Product (Å), 3.1 kcal/mol from the start
C 2.91 0.73 0.01
C 1.61 0.03 -0.16
C 0.58 0.04 0.90
O 0.69 0.53 2.01
C -0.68 -0.67 0.38
C -1.15 -1.71 1.39
C -1.78 0.40 0.19
C -1.41 1.50 -0.75
N -1.41 2.71 -0.38
C 1.15 -0.71 -1.18
C -0.22 -1.28 -0.95
H 3.54 0.60 -0.87
H 3.43 0.35 0.89
H -2.07 -2.19 1.04
H -0.39 -2.47 1.53
H -1.34 -1.23 2.35
H -2.00 0.85 1.16
H -2.67 -0.10 -0.18
H -1.14 1.21 -1.77
H -1.14 3.32 -1.15
H 2.74 1.79 0.18
H 1.72 -0.90 -2.09
H -0.17 -2.37 -0.89
H -0.89 -1.05 -1.78

Changing bonds at start, saddle and product (Å; atoms numbered as listed): C8-C10 1.55, 2.16, 3.41; N9-H21 1.01, 1.30, 4.28; C1-H21 2.96, 1.40, 1.09


C=C(C=N)C(N)NN → C=C(C=N)/C=N/N.N (loss of ammonia)

Start (Å)
C 0.50 1.83 -0.95
C 0.65 0.84 -0.07
C 1.88 0.82 0.73
N 2.10 -0.06 1.63
C -0.41 -0.21 0.20
N 0.16 -1.55 0.01
N -1.54 -0.02 -0.69
N -2.55 -0.98 -0.35
H 1.29 2.56 -1.08
H -0.40 1.94 -1.54
H 2.58 1.62 0.50
H 3.00 0.11 2.08
H -0.79 -0.07 1.21
H -0.51 -2.22 0.37
H 0.98 -1.63 0.60
H -1.21 -0.19 -1.63
H -2.45 -1.82 -0.91
H -3.45 -0.56 -0.58

Saddle point (Å), 53.2 kcal/mol above the start
C 0.42 1.94 -0.88
C 0.58 0.93 -0.01
C 1.80 0.87 0.79
N 2.09 -0.14 1.52
C -0.49 -0.11 0.16
N 0.11 -1.50 -0.06
N -1.42 -0.12 -0.93
N -2.53 -0.97 -0.46
H 1.18 2.71 -0.96
H -0.46 1.99 -1.49
H 2.46 1.74 0.71
H 2.98 0.00 1.99
H -0.92 -0.07 1.16
H -0.49 -2.18 0.40
H 1.09 -1.64 0.20
H -0.41 -1.25 -1.11
H -2.87 -1.44 -1.30
H -3.29 -0.35 -0.19

Product (Å), 1.1 kcal/mol from the start
C 0.21 2.21 -1.10
C 0.31 1.28 -0.14
C 1.55 1.17 0.63
N 1.72 0.25 1.50
C -0.77 0.34 0.18
N 0.88 -2.41 -0.49
N -1.75 0.16 -0.62
N -2.66 -0.81 -0.27
H 1.05 2.87 -1.30
H -0.68 2.31 -1.69
H 2.31 1.92 0.40
H 2.65 0.32 1.92
H -0.67 -0.23 1.11
H -0.08 -2.22 -0.74
H 1.10 -1.84 0.31
H 0.93 -3.37 -0.19
H -3.55 -0.61 -0.69
H -2.74 -0.96 0.73

Bond lengths, start to saddle to product (Å; atoms in order): C5-N6 1.46, 1.53, 3.27; N7-H16 1.02, 1.53, 4.45; N6-H16 2.53, 1.20, 1.01


CC(C)[CH+]c1ccncc1 → C[C+](C)Cc1ccncc1 ([1,2] hydrogen shift)

Start (Å)
C 0.50 2.79 -0.29
C 0.62 1.41 0.37
C 2.12 1.09 0.66
C 0.20 0.36 -0.54
C -0.55 -0.79 -0.26
C -0.75 -1.74 -1.28
C -1.48 -2.88 -1.00
N -2.00 -3.12 0.21
C -1.82 -2.22 1.19
C -1.12 -1.04 1.02
H 1.08 2.84 -1.21
H -0.54 3.04 -0.51
H 0.89 3.54 0.40
H 0.07 1.38 1.31
H 2.48 1.87 1.32
H 2.24 0.12 1.14
H 2.71 1.10 -0.26
H 0.58 0.44 -1.56
H -0.33 -1.57 -2.27
H -1.65 -3.64 -1.75
H -2.27 -2.46 2.14
H -1.01 -0.34 1.83

Saddle point (Å), 9.5 kcal/mol above the start
C 1.10 2.72 -0.74
C 0.68 1.47 0.01
C 1.59 1.07 1.15
C -0.19 0.57 -0.64
C -0.68 -0.72 -0.23
C -1.10 -1.57 -1.26
C -1.48 -2.86 -0.93
N -1.54 -3.31 0.32
C -1.19 -2.48 1.31
C -0.73 -1.19 1.09
H 2.03 2.50 -1.27
H 0.35 3.04 -1.46
H 1.29 3.53 -0.05
H -0.44 1.69 0.40
H 1.47 1.75 2.00
H 1.44 0.05 1.48
H 2.61 1.18 0.79
H -0.61 0.94 -1.58
H -1.10 -1.24 -2.29
H -1.78 -3.56 -1.71
H -1.28 -2.86 2.31
H -0.50 -0.56 1.94

Product (Å), -1.4 kcal/mol from the start
C 1.23 2.63 -0.91
C 0.85 1.36 -0.30
C 1.84 0.53 0.34
C -0.56 0.95 -0.36
C -0.89 -0.45 0.06
C -0.81 -1.49 -0.85
C -1.08 -2.78 -0.41
N -1.42 -3.07 0.85
C -1.50 -2.06 1.72
C -1.25 -0.74 1.38
H 1.74 2.33 -1.84
H 0.40 3.27 -1.16
H 2.00 3.14 -0.32
H -1.06 1.70 0.28
H 1.56 0.49 1.40
H 1.73 -0.51 0.02
H 2.86 0.90 0.24
H -0.94 1.20 -1.36
H -0.56 -1.32 -1.89
H -1.03 -3.62 -1.09
H -1.79 -2.32 2.73
H -1.35 0.04 2.12

Changing bonds at start, saddle and product (Å; atoms numbered as listed): C2-H14 1.09, 1.20, 2.02; C4-H14 2.11, 1.55, 1.10